Lowest calculated barriers found (gas phase, electronic energies; products apart; closed-shell steps only)

Reactions of CS(=O)(=O)Oc1ccc(C=O)cc1

| product | reaction energy (eV) | barrier (eV) |
|---|---|---|
| C=S(=O)(O)Oc1ccc(C=O)cc1 | 2.14 ± 0.04 | 3.01 ± 0.04 |


Reactions of O=[N+]([O-])Nc1ccc(C2CC2)cc1

| product | reaction energy (eV) | barrier (eV) |
|---|---|---|
| [O-]/[N+](O)=N\c1ccc(C2CC2)cc1 | 0.33 ± 0.04 | 1.60 ± 0.04 |
| N=[N+]([O-])Oc1ccc(C2CC2)cc1 | 0.68 ± 0.04 | 2.80 ± 0.04 |
| N=C1C=CC(C2CC2)=CC1ON=O | 0.59 ± 0.04 | 3.06 ± 0.10 |


Reactions of O=C(O)Cc1ccc(-c2ccncc2)cc1

| product | reaction energy (eV) | barrier (eV) |
|---|---|---|
| O=C1C[C@@H]2C=CC(c3ccncc3)=C[C@H]2O1 | 1.41 ± 0.05 | 3.65 ± 0.05 |


Reactions of CC(=O)Nc1ccc(C)cc1

| product | reaction energy (eV) | barrier (eV) |
|---|---|---|
| CC(=O)/N=C1\C=CC(C)=CC1 | 1.41 ± 0.03 | 3.56 ± 0.03 |
| C.Cc1ccc(N=C=O)cc1 | 0.68 ± 0.03 | 3.64 ± 0.03 |
| CC1=C[C@@H]2O[C@@H](C)N=C2C=C1 | 1.78 ± 0.03 | 4.03 ± 0.09 |
| CC(=O)N=C1C=CC(C)C=C1 | 1.38 ± 0.03 | 4.88 ± 0.04 |